[1,2] hydrogen shift, calculated (gas phase, electronic energies; closed-shell steps only; machine-learned potential)

barrier, reaction energy in kcal/mol
C=CC(=S)OC#CP → C=CC(=S)O[C]C=P: 53.6 ± 0.6, 27.9 ± 0.6
CO/C([O-])=C/Cc1ccccc1 → [CH2-][OH+]/C([O-])=C/Cc1ccccc1: 81.5 ± 0.5, 67.1 ± 0.5
C1=CC2=C1NN2 → C1=CC2N=[NH+][C-]12: 30.4 ± 0.5, -28.3 ± 0.4
C/C(=N/O)[NH+](C)C → CC(N=[OH+])N(C)C: 75.1 ± 0.5, 56.7 ± 2.1
CN1[C@H](C#N)[C@@H]1CCN → C[NH+]1[C-](C#N)C1CCN: 63.4 ± 0.6, 39.0 ± 0.6
COC1NNC=C1[SiH2]N → COC1[NH2+][N-]C=C1[SiH2]N: 55.2 ± 0.7, 22.5 ± 0.6
CC1=C(ON)OC1 → CC1[CH-][O+]=C1ON: 66.3 ± 0.5, 45.3 ± 0.5
O=C1CC(C2CCC2)=NS1 → [O-]C1=CC(C2CCC2)N=[S+]1: 55.0 ± 0.7, 47.7 ± 2.1
C=CC1(C)OCC=NO1 → C=CC1(C)OC[C]NO1: 77.6 ± 0.6, 32.8 ± 0.6
N#CC1=N[C@@H](O)[C@@H](Cl)C1 → N#C[C-]1CC(Cl)C(O)=[NH+]1: 70.4 ± 0.6, 27.2 ± 0.6